Calculated reactions (gas phase, no zero-point energy; relative to separate molecules; closed-shell steps only)

CC(C=[CH2:2])=[O:1].CP(C)[CH3:3] → C/C(=C/[CH2:2][CH2:3]P(C)C)[OH:1] (addition): broken C3–H4; formed O1–H4, C2–C3; barrier 208 ± 3 kJ/mol; energy change -54 ± 3 kJ/mol

C=C[C:1](C)=[O:2].CP(C)[CH3:3] → C=C[C:1](C)([OH:2])[CH2:3]P(C)C (addition): broken C3–H4; formed C1–C3, O2–H4; barrier 305 ± 3 kJ/mol; energy change -29 ± 3 kJ/mol

C=C[C:1](C)=[O:2].C[P:3](C)[CH3:4] → C=C[C:1](C)([O:2][P:3](C)C)[CH3:4] (two become one): broken P3–C4; formed C1–C4, O2–P3; barrier 371 ± 3 kJ/mol; energy change -71 ± 3 kJ/mol

CC(=O)[CH:2]=[CH2:1].CP(C)[CH3:3] → CC(=O)[CH:2]([CH3:1])[CH2:3]P(C)C (addition): broken C3–H4; formed C1–H4, C2–C3; barrier 373 ± 3 kJ/mol; energy change -94 ± 3 kJ/mol


C[C:1](=O)[CH2:2][C:3]#[CH:4].C[P:5](C)C → C[C:1](=O)[C:3](=[CH2:2])[CH:4]=[P:5](C)(C)C (two become one): broken C1–C2; formed C1–C3, C4–P5; barrier 270 ± 9 kJ/mol; energy change -80 ± 3 kJ/mol